Isomers, calculated energies in kcal/mol (gas phase, electronic energies; best shapes found; ±0.6 kcal/mol)

isomer,energy
C/C=N/CNC(=S)C=O,0.0
C=CN1CNC(=S)C1O,0.6
C=CN1CN[C@@]2(S)O[C@@H]12,30.6

isomer,energy
C=CCC(=N)N,0.0
C=CC=C(N)N,4.0
NC1(N)C=CC1,22.0

isomer,energy
CC1=C(S)C(=O)CC1,0.0
CC1=CSC(=O)CC1,3.3
C[C@@]12CCC(=O)[C@@H]1S2,6.0
CC1=CCC(=O)C1S,10.6
C=C1CCC(=O)C1S,14.3
C[C@@]12CC=C(O)[C@@H]1S2,19.7
C=C1CCC(O)=CS1,20.8

isomer,energy
C/N=C(\C)C(C)CC=S,0.0
C/N=C(/C)C(C)CC=S,3.2
C=CSN(C)/C(C)=C/C,15.0

isomer,energy
S=C1CC(Cl)=NC(S)C1,0.0
S=C1C/C(=N\Cl)C(S)C1,19.2
SC1=CC(S)/C(=N/Cl)C1,20.5
C/C(=N\Cl)C1CC(=S)S1,22.9
C=C(S)C/C(C=S)=N\Cl,38.8

isomer,energy
C[C@@H]1O[C@@](C)(N)O[C@@H]1N,0.0
CC(=N)O[C@H](N)[C@H](C)O,4.3
CC(=N)O[C@@H](C)[C@@H](N)O,4.4
C[C@@H](C=N)O[C@@](C)(N)O,10.1
C=C[C@@H](N)O[C@](C)(N)O,14.5
C=C(N)O[C@@H](C)[C@@H](N)O,16.2

isomer,energy
C=C(C)[SiH2]CC(C)=O,0.0
C=C1C[SiH2]C(C)CO1,8.1
C=CC[SiH2]C(C)C=O,8.5
C=C=C[SiH2]C(C)CO,30.1
C#CC[SiH2]C(C)CO,32.2

isomer,energy
C=CC1COCC(=O)C1,0.0
C=CC(=C)CC(=O)CO,4.2
C=CC(C=O)CC(=C)O,8.3
C=CC1C=C(O)COC1,8.5

isomer,energy
CN[C@@H]1[C@H]2CC[C@@H]1NC2,0.0
CNCC1CC=CCN1,9.0
CN/C=C/C/C=C\CN,21.7
C/C=C\C/N=C/CNC,24.1
C=CCC/N=C\CNC,27.5
CNCC1C=C[CH-]C[NH2+]1,56.0

isomer,energy
CSC(/C=C(/C)N)N=O,0.0
CS[C@@H](N=O)[C@H](C)C=N,4.3
CS[C@@H](N=O)[C@@H]1C[C@@H]1N,15.2
CS[C@@H]1[C@@H]2C[C@@H]2NN1O,21.0